Calculated relative energies of isomers, kJ/mol (gas phase, no zero-point energy; best shapes found; from a machine-learned potential, ±3 kJ/mol)

C=C(C)C1=NNC1F  0
CC(C)=C1N=NC1F  14
C=C(C)/C(=C\F)N=N  15
C=C(C)/C(=C/F)N=N  19
C=C(C)[C-]1[NH+]=NC1F  118
C=C(C)C1N=[NH+][C-]1F  159

CC/C=C(/C=C/Cl)[SiH2]OC  0
C/C=C\C(=C\CCl)[SiH2]OC  9
CC(/C=C/Cl)=C\C(C)O[SiH3]  10
CO/C(C)=C/C([SiH3])=C\CCl  134
COC(C)/C=C([SiH3])/C=C/Cl  154
CO[C@H](C)[C@H]1C([SiH3])=C[C@@H]1Cl  180
CO[C@H]1C[C@H]1/C([SiH3])=C\CCl  200